Calculated barriers for different R in [R]CS(=O)(=O)Cl with hydroxyborane (gas phase, electronic energies; relative to separate molecules; lowest routes found; ±0.7 kcal/mol)

R = tert-butyl: BO.CC(C)(C)CS(=O)(=O)Cl → BOS(=O)(=O)CC(C)(C)C.Cl

barrier, kcal/mol
BO.COCS(=O)(=O)Cl → BOS(=O)(=O)COC.Cl: 38.9
BO.O=S(=O)(Cl)CCCl → BOS(=O)(=O)CCCl.Cl: 47.8
BO.O=S(=O)(Cl)CF → BOS(=O)(=O)CF.Cl: 46.8
BO.CC(C)(C)CS(=O)(=O)Cl → BOS(=O)(=O)CC(C)(C)C.Cl: 43.4
BO.O=S(=O)(Cl)CCCO → BOS(=O)(=O)CCCO.Cl: 46.9